Loss of ethanol, calculated (gas phase, electronic energies; products apart; closed-shell steps only)

(barrier, reaction energy; kJ/mol)
CCOC1(N)NCCC1=O>>CCO.N=C1NCCC1=O  170 ± 3  34 ± 3
CC/C(=C/[SiH3])CCCO>>C=C(C=[SiH2])CC.CCO  360 ± 9  158 ± 3
CCPC(C)(O)CCO>>CCO.CCPC(C)=O  384 ± 3  39 ± 3
OCCC(O)[SiH3]>>CCO.O=C[SiH3]  398 ± 2  85 ± 2